[1,3] shift of a group: 6 computed examples (gas phase, no zero-point energy; closed-shell steps only)

barrier, reaction energy in kcal/mol
CN(CC(F)F)C(=O)CF>>CO/C(CF)=N/CC(F)F  74 ± 1  17 ± 1
S=C(Cl)C1(Cl)CSC1>>ClC1=C(Cl)SCSC1  46 ± 2  -9 ± 1
CC(=O)N(C)CO>>C/N=C(\C)OCO  66 ± 1  14 ± 1
CN(CC#N)C(=O)CC(C)(C)C>>C/N=C(\CC(C)(C)C)OCC#N  68 ± 1  17 ± 1
CCN(C)C(=O)CN>>CCO/C(CN)=N/C  72 ± 1  18 ± 1
C=C1C(=O)C1Br>>O=C1C=C1CBr  47 ± 2  -9 ± 1